Computed reactant, transition state and product (gas phase, electronic energies; ±0.5 kcal/mol)

C[C@@H](F)[C@H](N)CO → C=CC(N)CO.F (loss of hydrogen fluoride)

Reactant (Å):
C -1.312 -0.126 -1.713
C -0.363 0.537 -0.753
F -1.124 1.337 0.129
C 0.477 -0.422 0.077
N -0.374 -1.391 0.755
C 1.418 0.333 1.020
O 0.751 0.889 2.136
H -1.982 -0.789 -1.175
H -0.750 -0.715 -2.436
H -1.885 0.627 -2.249
H 0.301 1.230 -1.272
H 1.100 -0.961 -0.643
H 0.189 -2.164 1.085
H -0.762 -0.956 1.583
H 2.149 -0.363 1.430
H 1.963 1.104 0.461
H 0.059 1.465 1.801

Transition state (Å), 54 kcal/mol above it:
C -1.386 -0.095 -1.570
C -0.197 0.372 -1.005
F -1.314 1.415 0.455
C 0.679 -0.427 -0.107
N 0.018 -1.632 0.356
C 1.323 0.411 1.016
O 0.465 0.579 2.106
H -1.789 0.541 -0.596
H -1.622 -1.139 -1.424
H -1.765 0.415 -2.444
H 0.190 1.337 -1.303
H 1.489 -0.709 -0.798
H 0.710 -2.321 0.616
H -0.480 -1.397 1.208
H 2.201 -0.124 1.376
H 1.654 1.372 0.601
H -0.321 1.035 1.750

Product (Å), at 11 kcal/mol:
C -1.342 -0.168 -1.513
C -0.134 0.246 -1.121
F -1.841 1.960 0.663
C 0.811 -0.534 -0.248
N 0.232 -1.807 0.159
C 1.278 0.311 0.946
O 0.274 0.438 1.932
H -1.712 1.315 0.001
H -1.711 -1.138 -1.212
H -1.951 0.438 -2.169
H 0.232 1.214 -1.451
H 1.697 -0.739 -0.857
H 0.968 -2.448 0.423
H -0.324 -1.650 0.992
H 2.111 -0.199 1.430
H 1.631 1.290 0.606
H -0.361 1.108 1.659

Bond lengths, start to saddle to product (Å; atoms in order): C1–H8 1.09, 1.23, 2.15; C2–F3 1.41, 2.11, 3.01; F3–H8 2.64, 1.45, 0.93